Isomers, calculated energies in eV (electronic energies, gas phase; best shapes found)

isomer,energy
C[C@H]1OCC[C@]1(C)Br,0.00
C=C(CCO)C(C)Br,0.52 ± 0.02
C[C@H](Br)[C@@]1(C)CCO1,0.67 ± 0.02

isomer,energy
C=C=C(C)C(S)C(C)=O,0.00
CC#CCO/C(C)=C/S,0.91 ± 0.03
CC#CCOC(C)C=S,1.04 ± 0.03

isomer,energy
C/C=N\OB1C[SiH2]CO1,0.00
C/C(=N/O)B1C[SiH2]CO1,1.09 ± 0.03
CC(N=O)B1C[SiH2]CO1,1.79 ± 0.03
CC([NH+]=O)B1C[SiH-]CO1,3.24 ± 0.09
CC(N=O)[BH-]1C[SiH2]C=[O+]1,3.58 ± 0.03

isomer,energy
CC(N)=C=CC(=O)F,0.00
CC(=[NH2+])C=C=C([O-])F,0.99 ± 0.02
C=C([NH3+])/[C-]=C\C(=O)F,2.41 ± 0.02

isomer,energy
O=C(Br)PSC(F)C(=O)F,0.00
O=C1OC(Br)(C(F)F)SP1,0.04 ± 0.03
O=C(F)PSC(F)C(=O)Br,0.12 ± 0.03
O=C1O[C@](F)(Br)[C@H](F)SP1,0.39 ± 0.03
O=C(OC(F)(Br)C=S)PF,0.66 ± 0.03
OC1=PS[C@@H](F)[C@@](F)(Br)O1,0.86 ± 0.03

isomer,energy
CN=C=[S+]C(C)=O,0.00
C=C(O)[S+]=C=NC,0.82 ± 0.02
C/C(O)=[S+]/C1=NC1,1.59 ± 0.02

isomer,energy
CO[C@H]1SC[C@H]1F,0.00
COCC1(F)CS1,0.08 ± 0.02
COC/C(F)=C/S,0.15 ± 0.02
CO/C=C(/F)CS,0.19 ± 0.02
COCC(=S)CF,0.20 ± 0.02
CO/C=C(\F)CS,0.20 ± 0.02
COC/C(F)=C\S,0.21 ± 0.02
[CH2-]/[S+]=C(/F)COC,1.86 ± 0.02

isomer,energy
CC#CBSC(C)C,0.00
CC1=[BH-]C/1=[S+]\C(C)C,0.71 ± 0.02
CC1CC(C)[S+]2[BH-]=C12,1.08 ± 0.02

isomer,energy
C/C(Cl)=C(/C)C=S,0.00
C/C=C(/C)C(=S)Cl,0.11 ± 0.02
CC(=C=S)C(C)Cl,0.22 ± 0.02

isomer,energy
CC1N(C)[SiH2]CP(C)N1C,0.00
C/N=C(\C)N(C)P(C)C[SiH3],0.97 ± 0.03
C=C([N-]C)[NH+](C)P(C)C[SiH3],2.85 ± 0.03